Computed activation energies (gas phase, no zero-point energy; relative to separate molecules; ±0.8 kcal/mol)

From C=COC.CC(=O)NC1CC1

| product | barrier (kcal/mol) | kind |
|---|---|---|
| COC(C)O/C(C)=N\C1CC1 | 41.2 | addition |
| C=C(NC1CC1)OC(C)OC | 43.8 | addition |